Isomers, calculated energies in kcal/mol (gas phase, no zero-point energy; best shapes found; ±0.7 kcal/mol)

C[C@H]1CPN[C@@]1(C)[C@H](O)Br < C[C@H]1CPNC[C@@H]1[C@H](O)Br < C=C([C@@H](C)CPN)[C@H](O)Br
0, 6, 15

---

CSC(=O)C/N=C(\C)CCl < CSC(=O)C/N=C(/C)CCl < CS[C@H]1C=N[C@@](C)(CCl)O1 < CS[C@H]1C=NC[C@@](C)(Cl)O1 < CS[C@H]1C=N[C@@](C)(Cl)CO1 < CS[C@H]1[C]N[C@@](C)(CCl)O1 < CS[C]/C=N\C(C)(O)CCl
0, 1, 4, 9, 13, 36, 55

---

C[BH-]1CC(C)[O+]=C1C < C=CCC(C)(O)BC < CB[C@]1(C)C[C@@H](C)O1 < C[BH2-][C@H]1C(C)=[O+][C@@H]1C
0, 7, 11, 33

---

C=C(CO)/C(C=O)=C\OCS < OCC1=CC(O)/C1=C/OCS < O/C=C/C(=C=COCS)CO < OCC1=CC(O)=C1COCS
0, 19, 25, 49